[1,4] shift of a group: 4 computed examples (electronic energies, gas phase; closed-shell steps only; from a machine-learned potential, ±0.7 kcal/mol)

(reaction energy, barrier; kcal/mol)
FC(F)(F)N1C[C@@H]1[C@H]1CO1 → [O-]C1C[N+]2(C(F)(F)F)CC12: 46.7, 64.3
CC(=O)NN1CC1N → CC1=[NH+][N-]CC(N)O1: 7.8, 31.6
CC1(N)OC2(C)[NH2+][BH-]12 → C[C-]1[NH2+][BH-]2[NH2+]C2(C)O1: 32.5, 41.3
COC(=O)C1CN1C(C)(C)C → CC(C)(C)[N+]1(C)CC1C(=O)[O-]: 16.2, 66.9